[R]C(C)=O with imidazole (addition): calculated barriers for 5 substituents R (electronic energies, gas phase; relative to separate molecules; lowest routes found; from a machine-learned potential, ±3 kJ/mol)

R = ethyl: CCC(C)=O.c1c[nH]cn1 → CC[C@](C)(O)[C@H]1C=NC=N1

| R | barrier (kJ/mol) | reaction energy (kJ/mol) |
|---|---|---|
| H | 150 | -2 |
| ethyl | 163 | 16 |
| methoxymethyl | 164 | 10 |
| hydroxymethyl | 171 | 13 |
| isopropyl | 180 | 24 |